Ring opening: 10 computed examples (gas phase, electronic energies)

(barrier, reaction energy; kJ/mol)
CN(CCl)C1CN1 | [CH2-]/[NH+]=C/N(C)CCl | 184 ± 2 | 104 ± 2
CN[C@@H]1O[C@@H]1C=O | C/[NH+]=C/O/C=C/[O-] | 180 ± 2 | 104 ± 2
C=C1ONSC1CC | C=C([O-])C(CC)[S+]=N | 89 ± 9 | 58 ± 9
C=CC#CC1=C2[C@@H]1[C@@H]2C | C=CC#CC1=CC/1=C/C | 155 ± 2 | -78 ± 2
C=C=NC1(Cl)OC1=O | C=C=[N+]=C(Cl)C(=O)[O-] | 47 ± 2 | 39 ± 2
CC12CCN1NC2=O | CC1=C([O-])[NH+]=NCC1 | 124 ± 9 | 29 ± 9
CC(O)(C(F)=S)C1=C(N)C1 | C=C([C]N)C(C)(O)C(F)=S | 160 ± 3 | 9 ± 3
COC[C@@]12C[C@@H]1C(C)=C2F | COCC1=C(F)C(C)=CC1 | 127 ± 9 | -186 ± 3
FC1=NCC1Br | C=N/C(F)=C/Br | 146 ± 2 | 2 ± 2
CC(C)C1(O)CC=N1 | C=C/N=C(\O)C(C)C | 158 ± 2 | -61 ± 2